Lowest calculated barriers found (gas phase, electronic energies; products apart; closed-shell steps only)

CC[C@]12C[C@](C)(C/C1=C/O)S2
* CCC1=C(C=O)CC(C)(S)C1, Ea = 35 ± 1 kcal/mol   energy change -17 ± 1 kcal/mol
* C=C(CC)/C(=C\O)CC(C)=S, Ea = 43 ± 2 kcal/mol   energy change 10 ± 1 kcal/mol
* CCC1=C(C=O)CC(C)(C)S1, Ea = 68 ± 1 kcal/mol   energy change -24 ± 1 kcal/mol
C#C/C=N\C(C)C=S
* C=C=C/N=C(\C)C=S, Ea = 36 ± 1 kcal/mol   energy change -7 ± 1 kcal/mol
* C#CC=N.C=CC=S, Ea = 67 ± 1 kcal/mol   energy change 18 ± 1 kcal/mol
* CC=C=C/N=C\C=S, Ea = 72 ± 2 kcal/mol   energy change -2 ± 1 kcal/mol
N#C[C@H]1C(=O)NC(=O)[C@@H]1CF
* N#C[C@H]1C(O)=NC(=O)[C@@H]1CF, Ea = 56 ± 1 kcal/mol   energy change 16 ± 1 kcal/mol
* N#C[C@H]1C(=O)N=C(O)[C@@H]1CF, Ea = 58 ± 1 kcal/mol   energy change 16 ± 1 kcal/mol
* N#CC1=C(O)NC(=O)C1CF, Ea = 73 ± 1 kcal/mol   energy change 14 ± 1 kcal/mol
* N#CC1C(=O)NC(O)=C1CF, Ea = 77 ± 1 kcal/mol   energy change 22 ± 1 kcal/mol
* N#CC(=C=O)C(CF)C(N)=O, Ea = 82 ± 1 kcal/mol   energy change 31 ± 1 kcal/mol
* N#CC(=C=O)C(CF)C(=N)O, Ea = 101 ± 1 kcal/mol   energy change 43 ± 1 kcal/mol
C#CC[C@H]1C(=O)NC(=O)[C@@H]1NC(C)=O
* C.C#CC[C@H]1C(=O)NC(=O)[C@@H]1N=C=O, Ea = 89 ± 1 kcal/mol   energy change 19 ± 1 kcal/mol
CC(=C=CO)C(F)Cl
* CC(=C\F)/C(Cl)=C/O, Ea = 39 ± 1 kcal/mol   energy change -18 ± 1 kcal/mol
* C/C(=C\C=O)C(F)Cl, Ea = 48 ± 1 kcal/mol   energy change -23 ± 1 kcal/mol
* C/C(C#CO)=C\F.Cl, Ea = 50 ± 1 kcal/mol   energy change 24 ± 1 kcal/mol
* C/C(C#CO)=C\Cl.F, Ea = 70 ± 1 kcal/mol   energy change 19 ± 1 kcal/mol
* CC#CC=O.FCCl, Ea = 86 ± 1 kcal/mol   energy change 18 ± 1 kcal/mol
* C.O=CC#CC(F)Cl, Ea = 86 ± 1 kcal/mol   energy change 22 ± 1 kcal/mol
O=C1NC(=O)[C@H](B(O)O)[C@H]1CCl
* O=C1N=C(O)[C@H](CCl)[C@H]1B(O)O, Ea = 55 ± 1 kcal/mol   energy change 16 ± 1 kcal/mol
* O=C1N=C(O)[C@H](B(O)O)[C@H]1CCl, Ea = 56 ± 1 kcal/mol   energy change 19 ± 1 kcal/mol
* NC(=O)C(C=C=O)CCl.O=BO, Ea = 71 ± 1 kcal/mol   energy change 65 ± 1 kcal/mol
* O=C1NC(O)=C(CCl)C1B(O)O, Ea = 80 ± 1 kcal/mol   energy change 23 ± 1 kcal/mol
* O=C1NC(O)=C(B(O)O)C1CCl, Ea = 80 ± 1 kcal/mol   energy change 21 ± 1 kcal/mol
* NC(=O)C(CCl)C(=C=O)B(O)O, Ea = 94 ± 1 kcal/mol   energy change 27 ± 1 kcal/mol
* O=C=NC(=O)C(CCCl)B(O)O, Ea = 110 ± 1 kcal/mol   energy change 26 ± 1 kcal/mol